Computed reactions, easiest found (gas phase, electronic energies; products apart; ±0.7 kcal/mol)

From C=C(CCC)N(C)SCO

| product | reaction energy (kcal/mol) | barrier (kcal/mol) | kind |
|---|---|---|---|
| CCC/C(C)=N\C.OC=S | -3.1 | 39.6 |  |
| CCC/C(C)=N/C.OC=S | -3.6 | 41.1 |  |
| C=C(CCC)NC.OC=S | -0.8 | 61.8 |  |
| CCCC1COCSN1C | -2.0 | 78.4 |  |
| C=C=CCC.CNSCO | 36.4 | 114.7 |  |